Partners for O=C=NCO: lowest calculated barriers found (gas phase, electronic energies; relative to separate molecules; ±0.6 kcal/mol)

barrier and reaction energy in kcal/mol
diazomethane → N#[N+]C/C([O-])=N/CO   14.4   11.5
vinyl alcohol → O=CCC(=O)NCO   18.6   -29.7
boron trifluoride → OC/N=C(\F)OB(F)F   30.1   14.0
cyclopentadiene → O=C(/N=C\O)C1CC=CC1   32.2   -25.3
1,3-butadiene → OC/N=C1/CC=CCO1   36.1   -9.6
phosphine → OC/N=C(/O)P   50.6   -3.9